Isomers, calculated energies in eV (gas phase, no zero-point energy; best shapes found; machine-learned potential, ±0.02 eV)

isomer,energy
NC1=NC=CCC1,0.00
NC1=NCCC=C1,0.10
NC1=NCC=CC1,0.11
N=C1CCCC=N1,0.16
N[C@]12C[C@H]1CC=N2,0.87
N=CCC1CC1=N,2.03

---

isomer,energy
CC(C)C(=S)S[SiH3],0.00
CC(C)=C(S)S[SiH3],0.37
CC(C)[C]S[SiH2]S,1.58

---

isomer,energy
CC1(Br)OCCC1=O,0.00
O=C1CCOC1CBr,0.31
C=CC(=O)C(C)(O)Br,0.35
CC1(Br)OCC=C1O,0.47
C=C(Br)C(=O)CCO,0.71
CC1(Br)[OH+]CC=C1[O-],2.99

---

isomer,energy
C#C/C(C)=C(\C)C=C,0.00
C#CC1(C)CC=C1C,0.45
C=C1[C@@]2(C)C=C[C@@]12C,1.16